Calculated reactions, lowest barriers found (gas phase, no zero-point energy; products apart; closed-shell steps only; machine-learned potential)

# CC1(C(=O)C(F)=S)COC1
→ C=C(C)C(=O)C(F)=S.C=O: reaction energy 7.7 ± 0.7 kcal/mol; barrier 56.1 ± 2.1 kcal/mol
→ CC1(C2(F)SC2=O)COC1: reaction energy 4.1 ± 0.7 kcal/mol; barrier 59.8 ± 0.7 kcal/mol
→ CC1(C23O[S+]2[C-]3F)COC1: reaction energy 36.8 ± 0.7 kcal/mol; barrier 60.7 ± 2.1 kcal/mol
→ C=C1COC1.O=C=C(F)S: reaction energy 48.6 ± 0.7 kcal/mol; barrier 64.0 ± 0.7 kcal/mol